Lowest calculated barriers found (gas phase, electronic energies; products apart; closed-shell steps only; ±0.6 kcal/mol)

reactant: NCC(CO)C(F)F
product: C=C(CO)C(F)F.N
barrier: 64.1 kcal/mol
reaction energy: 16.4 kcal/mol

reactant: NCC(CO)C(F)F
product: F.NC/C(=C\F)CO
barrier: 68.4 kcal/mol
reaction energy: 18.4 kcal/mol

reactant: NCC(CO)C(F)F
product: C=C(CN)C(F)F.O
barrier: 68.4 kcal/mol
reaction energy: 12.6 kcal/mol

reactant: NCC(CO)C(F)F
product: C=CC(F)F.C=O.N
barrier: 68.9 kcal/mol
reaction energy: 36.2 kcal/mol

reactant: NCC(CO)C(F)F
product: C=O.NCCC(F)F
barrier: 95.7 kcal/mol
reaction energy: 18.5 kcal/mol

reactant: NCC(CO)C(F)F
product: C=N.OCCC(F)F
barrier: 107.2 kcal/mol
reaction energy: 21.7 kcal/mol

reactant: NCC(CO)C(F)F
product: NCCC(O)C(F)F
barrier: 111.7 kcal/mol
reaction energy: -2.3 kcal/mol